Isomers by computed energy, kcal/mol (gas phase, no zero-point energy; best shapes found)

isomer,energy
CC1COC=C1[SiH3],0.0
[SiH3]CC1C=CCO1,6.8 ± 0.5
C=CCC([SiH3])C=O,6.9 ± 0.5
C=CCO/C=C/[SiH3],20.9 ± 0.5

isomer,energy
C=C(C#N)CC(O)C=O,0.0
C=C(C#N)COCC=O,15.5 ± 0.6
C=C(C#N)CO/C=C\O,19.1 ± 0.6
O[C@@H]1N=C=C2CO[C@H]1C2,54.4 ± 0.7
C=C(C#N)COC[C]O,63.3 ± 0.6

isomer,energy
C=NC(=N)C(C)OC=S,0.0
C=C1OCSN/C1=N/C,9.1 ± 0.6
C=NC1=C(C)OCSN1,11.5 ± 0.6
CC12CN=C1NSCO2,12.3 ± 0.6

isomer,energy
NC1=CCNN=C1N,0.0
NC1=NN=CCC1N,0.8 ± 0.6
N=C1CCNN=C1N,0.9 ± 0.6
NC1=C(N)N=NCC1,8.2 ± 0.6
C=N/N=C(/N)C(=C)N,12.3 ± 0.6
[NH-]C1=C(N)CCN=[NH+]1,39.0 ± 2.1

isomer,energy
C=C=C(CC=N)N=C=N,0.0
N#CN=C=CCC1CN1,7.4 ± 0.6
C/N=C/CC#CN=C=N,9.0 ± 0.6
N=C=NC#CCC1CN1,20.1 ± 0.6
N=CN=C=C=CC1CN1,26.4 ± 0.6

isomer,energy
C=CC1=COCC1C,0.0
C=CCC/C=C\C=O,6.7 ± 0.3
C=CCC(C=C)C=O,8.9 ± 0.3
C=C/C=C/OCC=C,21.5 ± 0.3
C=C[C@@H]1O[C@H]1/C=C/C,24.1 ± 0.3
C=C[C@@H]1O[C@@H]1/C=C/C,24.7 ± 0.3
C=CCOC1C=CC1,35.8 ± 0.3
C=C[CH-]/[O+]=C\CC=C,64.0 ± 0.4

isomer,energy
CS(=O)(=O)C1C=COC1,0.0
C/C(=C\C=O)S(C)(=O)=O,2.3 ± 0.6
C=C(CC=O)S(C)(=O)=O,3.3 ± 0.6
C=S1(=O)OC2CC1CO2,40.3 ± 0.6
C=S(=O)(O)C1C=COC1,46.5 ± 0.6
CS(=O)(O)=C1C=COC1,50.3 ± 0.6

isomer,energy
CC1NC=C(OC(C)(N)N)O1,0.0
C=COC(C=N)OC(C)(N)N,12.8 ± 0.8
CC1=[NH+][CH-]C(OC(C)(N)N)O1,27.5 ± 0.8

isomer,energy
C/C(O)=C(\O)C(=S)Br,0.0
CC(O)C(=O)C(=S)Br,7.6 ± 0.6
C[C@@H](O)[C@]1(Br)SC1=O,9.4 ± 0.6
C[C@@H]1O[C@](S)(Br)C1=O,16.1 ± 0.6
C[C@@H]1O[C@]1(O)C(=S)Br,25.0 ± 0.6

isomer,energy
C=C(N)/C(Cl)=N/C,0.0
CN1CC(N)=C1Cl,26.8 ± 0.5
C=[N+](C)[C-](Cl)C=N,37.0 ± 0.5